Calculated relative energies of isomers, kJ/mol (gas phase, electronic energies; best shapes found; machine-learned potential, ±3 kJ/mol)

isomer,energy
NP(N[SiH3])/C(O)=C\S,0
NP(=[NH2+])=C([O-])C([SiH3])S,6
NP1N[C@@]1(O)[C@@H]([SiH3])S,85
NP1N[C@@H]([SiH3])[C@@]1(O)S,86

isomer,energy
C=NC(=O)C(C)(C=N)CN=O,0
CC1(CN=O)C=[NH+]CN=C1[O-],50
C=C(C=N)CN1OC(=NC)O1,143
C=NC12ON(CC1(C)C=N)O2,153
CN=C1ON(CC(C)=C=N)O1,173

isomer,energy
CC1(Cl)CCCCC1=O,0
O=C1CCCCC1CCl,20
C[C@@]1(Cl)CCC[C@@H]1C=O,38
CC1(Cl)CCCC=C1O,40
C[C@@]1(Cl)CCC[C@H]1C=O,41
C[C@@]1(Cl)CC[C@@H]2C[C@@]21O,114
C=CCCC(C)(Cl)C=O,116
C=CCC/C(O)=C(/C)Cl,146

isomer,energy
C[C@@H]1CCN[C@@H](P)C1,0
CC1(C)CNC(P)C1,11
CC(C)CC1PN1C,63
C=NC(P)CC(C)C,66
C=N[PH2]=CCC(C)C,188